Computed reactions, easiest found (gas phase, no zero-point energy; products apart; ±1.3 kJ/mol)

{"reactant": "CC#CC1COOO1", "reactions_kj_mol": [{"product": "C=[O+][O-].CC#CC=O", "reaction_energy": 14, "barrier": 80, "type": "retro-[3+2] cycloaddition"}, {"product": "C=O.CC#C/C=[O+]\\[O-]", "reaction_energy": 3, "barrier": 84, "type": "retro-[3+2] cycloaddition"}]}